Isomers, calculated energies in kcal/mol (electronic energies, gas phase; best shapes found)

C=C(CCl)CC(=O)O < O=C(O)CC/C=C\Cl < C=CC(Cl)CC(=O)O < O=C(O)C[C@H]1C[C@H]1Cl
0.0, 0.5 ± 0.6, 2.0 ± 0.6, 8.6 ± 0.6

CC1C=NC(C=O)=CN1 < CC1CN=C(C=O)C=N1 < C[C@H]1C=N[C@@]2(C=O)CN12 < C=N/C(C=O)=C\N=C/C < CC1=[N+]=C/C(=C/O)[N-]C1
0.0, 5.5 ± 0.6, 23.2 ± 0.6, 24.0 ± 0.6, 31.8 ± 0.6

CC(=O)/C(C)=C\Oc1ccccc1 < C/C(O)=C/C=C\Oc1ccccc1 < CC(=O)[C@H]1C[C@H]1Oc1ccccc1
0.0, 7.8 ± 0.5, 10.3 ± 0.5

C=C=C(C=N)C(N)=O < C=C=C1C=NOC1N < CC#C/C=N\OC=N < C=C=C(C=N)/C=N\O < C=C=C(C=N)CN=O < C=C=C1[C]NOC1N
0.0, 41.5 ± 0.6, 52.3 ± 0.6, 55.0 ± 0.6, 67.4 ± 0.6, 76.8 ± 0.6

CNOC(=N)CNS < CNOC(N)/C=N\S < CN1OC(N)CN1S < CNOC(N)CN=S
0.0, 6.5 ± 2.1, 11.9 ± 2.1, 21.3 ± 2.1

CC(C)(C)/C=C/C[SiH3] < C=C(C[SiH3])C(C)(C)C < C=CC([SiH3])C(C)(C)C < CC(C)(C)[C@H]1C[C@@H]1[SiH3]
0.0, 1.2 ± 0.6, 4.0 ± 0.6, 6.2 ± 0.6